Lowest calculated barriers found (gas phase, electronic energies; ±0.6 kcal/mol)

reactant: C=CO/C(C=C)=C(/C)Cl
product: CC(Cl)=C=CCCC=O
barrier: 45.0 kcal/mol
reaction energy: -2.1 kcal/mol